Hydrogen shift, calculated barrier and reaction energy (electronic energies, gas phase; closed-shell steps only; machine-learned potential)

barrier, reaction energy in kJ/mol
- N[C@@H]1CNC(=O)C[C@H]1Br → N[C-]1C[NH2+]C(=O)CC1Br: 369 ± 3, 361 ± 3
- NCSSC(=S)C1=NOCO1 → NCSS/C([S-])=C1\NOC=[O+]1: 325 ± 3, 223 ± 9
- CC1C=C(CO)NC1 → CC1[CH-][NH+]=C(CO)C1: 260 ± 2, 132 ± 2
- CN1CC(Br)=C[SiH](N)C1 → C[NH+]1CC(Br)=C[Si-](N)C1: 242 ± 3, 172 ± 3
- C=C/N=C1\NCCS1 → C=C/N=C1\[NH2+]C[CH-]S1: 337 ± 2, 315 ± 2
- C=CC1N=C(C)B(C)N1 → C=CC1=[NH+][BH-](C)C(C)=N1: 309 ± 3, 61 ± 3
- C1NN[C@@H]2COC[C@@H]1N2 → [CH-]1OC[C@H]2NNC[C@H]1[NH2+]2: 329 ± 3, 293 ± 3
- CB(C)Cc1ccc(N)cc1 → CB(C)CC1=CCC(=N)C=C1: 341 ± 3, 113 ± 3
- CS[C@@H]1CS[C@]1(C)CO → CS[C-]1C[SH+]C1(C)CO: 326 ± 3, 296 ± 3
- N[C@@H]1CNC(=O)C[C@H]1Br → N[C@@H]1C[NH2+]C([O-])=C[C@H]1Br: 331 ± 3, 167 ± 3
- CB(C)Cc1cccs1 → C=[B-](C)CC1=[S+]CC=C1: 264 ± 3, 197 ± 3
- C=C[C@@H]1C=C[C@H](O)NO1 → C=C[C-]1C=CC(O)[NH2+]O1: 239 ± 3, 179 ± 3